Computed reactant, transition state and product (gas phase, no zero-point energy; ±0.6 kcal/mol)

CCC1=C=NNC1C → CCC(C#N)C(C)=N

Reactant (Å):
C 0.25 2.25 0.51
C 0.59 1.34 -0.67
C 0.82 -0.06 -0.23
C 1.97 -0.53 0.40
N 1.70 -1.90 0.63
N 0.56 -2.25 0.12
C -0.17 -1.15 -0.45
C -1.55 -1.00 0.18
H 0.13 3.28 0.19
H 1.04 2.19 1.25
H -0.68 1.93 0.99
H 1.51 1.70 -1.13
H -0.20 1.39 -1.42
H 0.24 -3.20 0.21
H -0.26 -1.31 -1.53
H -1.45 -0.88 1.26
H -2.04 -0.11 -0.22
H -2.18 -1.86 -0.04

Transition state (Å), 12.5 kcal/mol above it:
C 0.33 2.19 0.63
C 0.54 1.34 -0.62
C 0.81 -0.07 -0.23
C 2.08 -0.64 0.13
N 1.83 -1.92 0.50
N 0.49 -2.18 0.37
C -0.21 -1.12 -0.11
C -1.70 -1.04 -0.07
H 0.18 3.24 0.36
H 1.21 2.13 1.27
H -0.53 1.86 1.20
H 1.39 1.71 -1.18
H -0.34 1.41 -1.27
H 0.15 -3.12 0.47
H 0.28 -0.92 -1.23
H -2.02 -0.84 0.95
H -2.05 -0.22 -0.70
H -2.16 -1.96 -0.42

Product (Å), at -83.8 kcal/mol:
C 0.42 1.36 1.35
C 0.55 1.26 -0.16
C 0.75 -0.19 -0.65
C 2.04 -0.70 -0.18
N 3.09 -1.03 0.17
N -0.18 -2.06 0.54
C -0.40 -1.09 -0.25
C -1.74 -0.73 -0.84
H 0.33 2.40 1.66
H 1.30 0.94 1.84
H -0.45 0.82 1.72
H 1.39 1.85 -0.51
H -0.34 1.66 -0.65
H -1.04 -2.58 0.72
H 0.79 -0.17 -1.74
H -2.10 0.21 -0.43
H -1.66 -0.61 -1.92
H -2.47 -1.51 -0.63

Changing bonds at start, saddle and product (Å; atoms numbered as listed): N5-N6 1.29, 1.37, 3.45; C7-H15 1.10, 1.24, 2.12; C3-H15 2.10, 1.41, 1.09